Calculated barriers (gas phase, electronic energies; relative to separate molecules; closed-shell steps only)

reactant: C=NC=C=NS.CSC(F)(F)Cl
product: C=N/C=C/[N-]S.C=[S+]C(F)(F)Cl
barrier: 46 ± 2 kcal/mol

reactant: C=NC=C=NS.CSC(F)(F)Cl
product: C/N=C\C(CSC(F)(F)Cl)=N/S
barrier: 55 ± 1 kcal/mol

reactant: CC[C@@H](C)[Si@H](C)CC
product: C=[SiH]CC.CCCC
barrier: 95 ± 1 kcal/mol

reactant: CC[C@@H](C)[Si@H](C)CC
product: CCC[Si](C)(C)CC
barrier: 104 ± 2 kcal/mol

reactant: CC[C@@H](C)[Si@H](C)CC
product: CC[Si](C)(CC)CC
barrier: 106 ± 2 kcal/mol

reactant: CC[C@@H](C)[Si@H](C)CC
product: C=C.CC[SiH](C)CC
barrier: 110 ± 1 kcal/mol

reactant: C=C([SiH2]O)C(C)=O
product: CC1=C([SiH2]O)CO1
barrier: 51 ± 1 kcal/mol

reactant: C=C([SiH2]O)C(C)=O
product: C=C(O)C(=C)[SiH2]O
barrier: 70 ± 1 kcal/mol

reactant: C=C([SiH2]O)C(C)=O
product: CC(=O)C1(C)O[SiH2]1
barrier: 78 ± 1 kcal/mol

reactant: C=C=C1N=CC(C)CS1
product: C=CC1=NC=C(C)CS1
barrier: 57 ± 1 kcal/mol

reactant: C=C=C1N=CC(C)CS1
product: C=C1C2=N[C@@H]1[C@@H](C)CS2
barrier: 60 ± 1 kcal/mol

reactant: C=C=C1N=CC(C)CS1
product: C=C=C=N/C=C(/C)CS
barrier: 64 ± 1 kcal/mol

reactant: C=C=C1N=CC(C)CS1
product: C=C=C=NCC(C)C=S
barrier: 71 ± 1 kcal/mol

reactant: CCC#C/C(=N\C)C(C)F
product: C=NC(=C=CCC)C(C)F
barrier: 45 ± 1 kcal/mol

reactant: CCC#C/C(=N\C)C(C)F
product: CCC1=C=C(C(C)F)NC1
barrier: 97 ± 1 kcal/mol

reactant: C=C/C(Br)=C(\Cl)CC
product: CCC1(Cl)CC=C1Br
barrier: 49 ± 1 kcal/mol

reactant: C=C/C(Br)=C(\Cl)CC
product: C=CC(Br)=C=CC.Cl
barrier: 70 ± 1 kcal/mol

reactant: C=C/C(Br)=C(\Cl)CC
product: C/C=C(/Br)C1(Cl)CC1
barrier: 77 ± 1 kcal/mol

reactant: C=C/C(Br)=C(\Cl)CC
product: Br.C=C=C=C(Cl)CC
barrier: 77 ± 2 kcal/mol

reactant: COC1(N=O)CC1
product: COC1=NOCC1
barrier: 29 ± 2 kcal/mol

reactant: COC1(N=O)CC1
product: C=C(CN=O)OC
barrier: 66 ± 1 kcal/mol

reactant: CC(PO)C(C)(C)Cl
product: CC(C)(C)C(Cl)PO
barrier: 59 ± 1 kcal/mol

reactant: CC(PO)C(C)(C)Cl
product: CC(=P)C(C)(C)Cl.O
barrier: 64 ± 1 kcal/mol

reactant: CC(PO)C(C)(C)Cl
product: CCC(C)(C)Cl.O=P
barrier: 72 ± 1 kcal/mol

reactant: CC(PO)C(C)(C)Cl
product: C.CC(C)(Cl)/C=P\O
barrier: 89 ± 2 kcal/mol

reactant: C[C@@]12C=CO[C@@H]1CC2
product: CC1=C[CH-][O+]=CCC1
barrier: 39 ± 1 kcal/mol

reactant: C[C@@]12C=CO[C@@H]1CC2
product: CC1(/C=C\O)C=CC1
barrier: 73 ± 1 kcal/mol

reactant: C[C@@]12C=CO[C@@H]1CC2
product: CC1(CC=O)C=CC1
barrier: 74 ± 1 kcal/mol

reactant: C[C@@]12C=CO[C@@H]1CC2
product: CC1=CCCC1C=O
barrier: 77 ± 1 kcal/mol

reactant: CCP(O)CC
product: C=C.CCPO
barrier: 65 ± 1 kcal/mol

reactant: CCP(O)CC
product: C/C=P/CC.O
barrier: 66 ± 1 kcal/mol

reactant: CCP(O)CC
product: C/C=P\CC.O
barrier: 68 ± 1 kcal/mol

reactant: CCP(O)CC
product: CC.CCP=O
barrier: 70 ± 1 kcal/mol

reactant: CCP(O)CC
product: CCP1CC1.O
barrier: 87 ± 1 kcal/mol

reactant: CCP(O)CC
product: C/C=P/O.CC
barrier: 93 ± 1 kcal/mol

reactant: N[C@@H]1N[C@H](O)C=C=C1OO
product: NC1N=CC=C=C1OO.O
barrier: 53 ± 1 kcal/mol

reactant: CC[C@@](C)(NC)[C@@H](N)NO
product: CCC(C)(/C=N\O)NC.N
barrier: 58 ± 1 kcal/mol

reactant: CC[C@@](C)(NC)[C@@H](N)NO
product: CCC(C)(NC)C(=N)N.O
barrier: 61 ± 1 kcal/mol